Lowest calculated barriers found (gas phase, no zero-point energy; products apart; closed-shell steps only; from a machine-learned potential)

From C=c1cc(C)oc1=C

| product | reaction energy (kJ/mol) | barrier (kJ/mol) | kind |
|---|---|---|---|
| CC1=CC2=C(CC2)O1 | 91 ± 2 | 224 ± 2 | ring closure (ring of 4) |
| C=C1C/C1=C/C(C)=O | 138 ± 2 | 284 ± 2 | [1,5] shift of a group |


From CN1CCNOC1

| product | reaction energy (kJ/mol) | barrier (kJ/mol) | kind |
|---|---|---|---|
| CN1CC[NH+]([O-])C1 | 74 ± 2 | 229 ± 9 | [1,2] shift of a group |
| C=[N+](C)CCN[O-] | 214 ± 9 | 239 ± 9 | ring opening |
| CN(C=O)CCN | -206 ± 2 | 244 ± 9 |  |
| C=O.CNCC=N | -28 ± 2 | 323 ± 2 | loss of formaldehyde |
| CN1COC(N)C1 | -149 ± 2 | 348 ± 2 |  |


From CC1NPOCO1

| product | reaction energy (kJ/mol) | barrier (kJ/mol) | kind |
|---|---|---|---|
| C=O.CC=O.N=P | 292 ± 2 | 269 ± 2 |  |
| C/C=N/POCO | 59 ± 2 | 276 ± 2 |  |
| CC(N=P)OCO | 170 ± 2 | 291 ± 2 |  |
| CC(NP)OC=O | 43 ± 2 | 383 ± 2 |  |
| C.C1=NPOCO1 | 69 ± 2 | 443 ± 2 | loss of methane |